Computed activation energies (gas phase, no zero-point energy)

From C=CC(CC(=C)S)=C(C)C
* CC(C)=C1CC(=S)CC1C, barrier 37.9 ± 0.7 kcal/mol
* C=C[C@]1(C(=C)C)C[C@]1(C)S, barrier 47.3 ± 0.7 kcal/mol
* C=CC1CC(=S)CC1(C)C, barrier 53.2 ± 2.1 kcal/mol